[R]CC(=O)Cl with ammonia (addition): computed barriers against R (gas phase, no zero-point energy; relative to separate molecules; lowest routes found; from a machine-learned potential)

R = 4-pyridyl: N.O=C(Cl)Cc1ccncc1 → NC(O)(Cl)Cc1ccncc1

| R | barrier (kcal/mol) | reaction energy (kcal/mol) |
|---|---|---|
| 4-(trifluoromethyl)phenyl | 32.2 ± 1.1 | -5.5 ± 1.1 |
| methyl | 33.5 ± 0.4 | -4.5 ± 0.4 |
| methylthio | 33.5 ± 0.5 | -6.0 ± 0.5 |
| H | 33.8 ± 0.4 | -4.9 ± 0.3 |
| methoxymethyl | 35.8 ± 0.6 | -9.2 ± 0.6 |
| 2-furyl | 32.6 ± 0.7 | -5.3 ± 0.7 |
| acetoxy | 34.9 ± 0.7 | -5.1 ± 0.6 |
| 4-pyridyl | 30.5 ± 0.8 | -7.1 ± 0.8 |
| ethyl | 34.9 ± 0.5 | -3.5 ± 0.5 |
| trifluoromethoxy | 29.0 ± 0.7 | -8.2 ± 0.7 |
| fluoro | 29.1 ± 0.4 | -8.2 ± 0.4 |
| cyclopropyl | 35.5 ± 0.6 | -3.6 ± 0.6 |
| dimethylphosphino | 35.6 ± 0.6 | -3.1 ± 0.6 |
| cyclobutyl | 33.1 ± 0.6 | -3.2 ± 0.6 |
| 2-oxopropyl | 35.2 ± 0.6 | -3.9 ± 0.6 |